Computed reactions, easiest found (gas phase, electronic energies; relative to separate molecules; products apart, ions in contact; closed-shell steps only; machine-learned potential)

# CC#CC(=O)SC(=O)Cl
  CC#CC(=S)OC(=O)Cl   barrier 105 ± 3 kJ/mol   reaction energy +32 ± 3 kJ/mol
  CC(=C=C=O)OC(=S)Cl   barrier 142 ± 3 kJ/mol   reaction energy +74 ± 3 kJ/mol
  CC(=C=C=O)SC(=O)Cl   barrier 170 ± 3 kJ/mol   reaction energy +2 ± 3 kJ/mol
  CC#C[C-]1OC(=O)[S+]1Cl   barrier 188 ± 3 kJ/mol   reaction energy +184 ± 3 kJ/mol
  CC#CC(=O)C(=O)SCl   barrier 195 ± 3 kJ/mol   reaction energy +33 ± 3 kJ/mol
  C=C=C=C(O)SC(=O)Cl   barrier 264 ± 3 kJ/mol   reaction energy +84 ± 3 kJ/mol

---

# C=CCS.S[C@@]1(Br)C[C@@H]1Cl
  C[C@@H](CS)S[C@@]1(Br)C[C@@H]1Cl   barrier 174 ± 3 kJ/mol   reaction energy -112 ± 3 kJ/mol

---

# C#CCN1CCNC(C)O1
  C=C=C.CC1NCC=NO1   barrier 225 ± 3 kJ/mol   reaction energy +45 ± 3 kJ/mol
  C#C/C=N/CCNC(C)O   barrier 243 ± 3 kJ/mol   reaction energy -95 ± 3 kJ/mol
  C#C/C=N\CCNC(C)O   barrier 270 ± 3 kJ/mol   reaction energy -94 ± 3 kJ/mol
  C#CCN[C@@H]1CN[C@@H](C)O1   barrier 372 ± 3 kJ/mol   reaction energy -121 ± 3 kJ/mol

---

# CSC1(C(F)(F)F)C=C([O-])NC1=O
  CSC1C(=O)NC([O-])=C1C(F)(F)F   barrier 203 ± 4 kJ/mol   reaction energy -33 ± 4 kJ/mol
  CS[C@@]12C(=O)NC(=O)[C@@H]1C2(F)F.[F-]   barrier 226 ± 4 kJ/mol   reaction energy +182 ± 4 kJ/mol

---

# C[C@@H]1NCO[C@H](C)C1=O
  C=N[C@@H](C)C(=O)[C@@H](C)O   barrier 253 ± 3 kJ/mol   reaction energy +40 ± 3 kJ/mol
  C/C=N/COC(C)C=O   barrier 332 ± 9 kJ/mol   reaction energy +80 ± 3 kJ/mol
  C/C=N\COC(C)C=O   barrier 394 ± 9 kJ/mol   reaction energy +96 ± 3 kJ/mol

---

# B[C@@H](C)O[C@@H](C)O
  BC(C)O.CC=O   barrier 188 ± 2 kJ/mol   reaction energy +59 ± 2 kJ/mol
  BC(C)OC=O.C   barrier 359 ± 2 kJ/mol   reaction energy -9 ± 2 kJ/mol